Computed reactions, easiest found (electronic energies, gas phase; products apart)

# CCC(N)N=O
1. C=C.N/C=N\O; energy change +0.26 ± 0.02 eV, Ea = 1.94 ± 0.02 eV
2. C=C.N/C=N/O; energy change +0.44 ± 0.02 eV, Ea = 2.01 ± 0.02 eV
3. CC/C(N)=N\O; energy change -0.90 ± 0.02 eV, Ea = 2.76 ± 0.02 eV
4. CCO/N=C/N; energy change -0.40 ± 0.02 eV, Ea = 2.80 ± 0.09 eV
5. C[CH-]C([NH3+])N=O; energy change +2.68 ± 0.02 eV, Ea = 3.12 ± 0.02 eV
6. C=CN.CN=O; energy change +1.11 ± 0.02 eV, Ea = 3.13 ± 0.02 eV